Calculated reaction energies (electronic energies, gas phase; reactants and products apart; closed-shell steps only; machine-learned potential, ±0.7 kcal/mol)

# CC/C(C)=C(/N)CCl

| product | reaction energy (kcal/mol) |
|---|---|
| C=C(N)C(C)(Cl)CC | -2.1 |
| C=C(N)C(=C)CC.Cl | 15.9 |
| CC/C(C)=C(/[NH3+])[CH-]Cl | 60.5 |
| C.C=C(C)/C(N)=C/Cl | 15.4 |

# CCC(CC)OCF

| product | reaction energy (kcal/mol) |
|---|---|
| C/C=C/CC.OCF | 19.5 |
| CC[C@H]1OC[C@H]1C.F | 19.2 |

# CC1=CC(=S)NCO1

| product | reaction energy (kcal/mol) |
|---|---|
| CC1=CC(S)=NCO1 | 9.0 |
| C=N.CC(=O)C=C=S | 42.1 |
| CC1=C=C(S)NCO1 | 57.9 |
| C=C1C=C(S)NCO1 | 17.7 |
| C=NC(=S)CC(C)=O | 16.1 |

# C/C=N/CCO.OC1OC(=S)O1

| product | reaction energy (kcal/mol) |
|---|---|
| C[C@H](/N=C\CO)[C@@]1(S)O[C@@H](O)O1 | -0.3 |
| C=CN(CCO)S[C@@H]1O[C@@H](O)O1 | 13.3 |

# C#CC(N)=C=S.C[C@H]1O[C@]1(F)Cl

| product | reaction energy (kcal/mol) |
|---|---|
| C=C(C[C@H]1O[C@]1(F)Cl)C(N)=C=S | -40.8 |
| C[C@H]1O[C@](F)(Cl)C=C=C(N)[C]S1 | -9.0 |
| C[C@@H]1C=C=C(N)C(=S)[C@@](F)(Cl)O1 | -45.4 |

# C=CCC(F)(CC)C(C)=N

| product | reaction energy (kcal/mol) |
|---|---|
| CC[C@]1(F)C[C@@H](C)N=C1C | -18.6 |
| C=C1N[C@H](C)C[C@@]1(F)CC | -10.0 |
| C=CCN/C(C)=C(/F)CC | 15.6 |
| C=C1NCCCC1(F)CC | -10.2 |
| C=C/C=C(/CC)C(C)=N.F | 12.0 |
| C=CC/C(=C\C)C(C)=N.F | 13.6 |
| C=CCC(F)(CC)C(=C)N | 3.8 |
| CCC1(F)CCCN=C1C | -14.9 |